Loss of ethylene, calculated (gas phase, no zero-point energy; products apart; closed-shell steps only; from a machine-learned potential, ±3 kJ/mol)

(reaction energy, barrier; kJ/mol)
- CCO/C(C)=C(/O)F → C=C.CC(=O)C(O)F: -5, 197
- C=C(N)C(C)(N)SCC → C=C.C[C@@]1(N)S[C@]1(C)N: 90, 275
- C#CC(Cl)=C=NCC → C=C.C=C=C(Cl)C#N: -5, 281
- CCOC(=O)C#CCN → C=C.NCC#CC(=O)O: 78, 290
- CCC1(C)NCOC1=S → C=C.CC1=C([S-])OC[NH2+]1: 287, 298
- CCSC1(CC)CNOC1 → C=C.CCC1(S)CNOC1: 99, 310